Calculated start, saddle point and product (electronic energies, gas phase; ±0.4 kcal/mol)

CC(=O)CC([O-])C(C)=O → C=C([O-])CC(O)C(C)=O ([1,5] hydrogen shift)

18
reactant, positions in Å
C -1.795 0.758 -1.030
C -0.454 0.474 -1.655
O -0.356 0.110 -2.816
C 0.778 0.708 -0.759
O 0.608 1.655 0.161
C 1.182 -0.740 -0.182
C 0.244 -1.195 0.887
C 0.368 -0.459 2.189
O -0.616 -2.045 0.698
H -2.570 0.731 -1.794
H -1.746 1.716 -0.517
H -1.995 -0.004 -0.274
H 1.594 0.892 -1.494
H 2.177 -0.590 0.242
H 1.214 -1.468 -0.992
H 0.373 0.607 1.911
H 1.333 -0.682 2.650
H -0.444 -0.729 2.861

18
transition state, 6.7 kcal/mol above the reactant
C -1.782 0.714 -1.026
C -0.411 0.507 -1.607
O -0.242 0.278 -2.794
C 0.772 0.618 -0.643
O 0.534 1.485 0.388
C 1.143 -0.848 -0.162
C 0.199 -1.238 0.948
C 0.405 -0.427 2.127
O -0.779 -1.966 0.726
H -2.528 0.626 -1.813
H -1.820 1.687 -0.543
H -1.951 -0.037 -0.253
H 1.617 0.933 -1.276
H 2.165 -0.794 0.213
H 1.085 -1.542 -1.000
H 0.354 0.705 1.407
H 1.439 -0.370 2.462
H -0.311 -0.593 2.928

18
product, -3.5 kcal/mol relative to the reactant
C -1.811 0.730 -1.029
C -0.458 0.440 -1.606
O -0.297 0.106 -2.766
C 0.763 0.591 -0.699
O 0.561 1.555 0.315
C 1.185 -0.762 -0.099
C 0.180 -1.186 0.975
C 0.467 -0.777 2.267
O -0.877 -1.749 0.558
H -2.560 0.652 -1.812
H -1.817 1.718 -0.572
H -1.988 -0.013 -0.247
H 1.558 0.954 -1.354
H 2.185 -0.634 0.322
H 1.212 -1.511 -0.890
H 0.361 1.045 1.129
H 1.454 -0.411 2.520
H -0.220 -1.012 3.070

Changing bonds at start, saddle and product (Å; atoms numbered as listed): C8-H16 1.10, 1.34, 2.15; O5-H16 2.05, 1.30, 0.98


CCN1C=C1C → C=C.CC1C=N1 (loss of ethylene)

15
reactant, positions in Å
C -1.101 0.725 1.179
C -0.686 1.328 -0.153
N -0.182 0.402 -1.194
C -0.663 -1.024 -1.065
C 0.533 -0.797 -0.668
C 1.887 -1.108 -0.199
H -1.449 1.515 1.842
H -1.908 0.004 1.057
H -0.274 0.212 1.670
H 0.102 2.069 0.000
H -1.531 1.855 -0.598
H -1.505 -1.619 -1.357
H 2.093 -0.597 0.741
H 2.614 -0.757 -0.932
H 2.009 -2.179 -0.056

15
transition state, 34.4 kcal/mol above the reactant
C -0.695 1.070 1.200
C -0.655 1.659 -0.100
N 0.027 0.430 -1.130
C -0.687 -0.690 -1.274
C 0.168 -0.833 -0.224
C 1.448 -1.568 -0.023
H -1.650 0.793 1.627
H -0.302 -0.255 0.843
H 0.055 1.368 1.920
H 0.073 2.441 -0.260
H -1.601 1.875 -0.582
H -1.570 -1.000 -1.809
H 1.976 -1.191 0.851
H 2.086 -1.439 -0.898
H 1.263 -2.633 0.122

15
product, -9.7 kcal/mol relative to the reactant
C -1.313 1.804 2.030
C -1.217 1.936 0.708
N 0.450 0.177 -1.637
C -0.279 -0.834 -1.803
C 0.478 -0.945 -0.575
C 1.729 -1.768 -0.461
H -2.270 1.696 2.519
H -0.012 -0.677 0.354
H -0.435 1.805 2.660
H -0.263 2.040 0.210
H -2.098 1.939 0.081
H -0.981 -1.212 -2.529
H 2.457 -1.271 0.179
H 2.179 -1.917 -1.441
H 1.513 -2.746 -0.031

Changing bonds at start, saddle and product (Å; atoms numbered as listed): C1-H8 1.09, 1.43, 3.26; C2-N3 1.48, 1.74, 3.37; C5-H8 3.10, 1.30, 1.08


CCCC(=O)C[O-] → CC/C=C(\[O-])CO ([1,4] hydrogen shift)

16
reactant, positions in Å
C -0.006 -0.086 -0.234
C 0.264 1.379 -0.490
O 0.120 2.215 0.391
C 0.709 1.706 -1.922
O 1.117 0.661 -2.651
C -0.300 -0.422 1.214
C -0.624 -1.898 1.405
H 0.848 -0.627 -0.647
H -0.834 -0.370 -0.893
H 1.447 2.536 -1.781
H -0.201 2.246 -2.320
H 0.560 -0.147 1.829
H -1.127 0.195 1.571
H -1.510 -2.178 0.832
H -0.813 -2.143 2.453
H 0.198 -2.525 1.057

16
transition state, 14.3 kcal/mol above the reactant
C -0.223 0.061 -0.193
C 0.157 1.458 -0.381
O 0.200 2.348 0.469
C 0.745 1.618 -1.796
O 1.131 0.364 -2.239
C -0.394 -0.408 1.230
C -0.507 -1.926 1.328
H 0.694 -0.221 -1.151
H -1.057 -0.214 -0.847
H 1.560 2.356 -1.720
H -0.037 2.075 -2.435
H 0.463 -0.067 1.817
H -1.272 0.048 1.706
H -1.366 -2.286 0.756
H -0.627 -2.264 2.361
H 0.381 -2.401 0.910

16
product, -5.4 kcal/mol relative to the reactant
C -0.189 0.043 -0.083
C 0.330 1.291 -0.374
O 0.561 2.229 0.453
C 0.700 1.596 -1.826
O 0.925 0.442 -2.643
C -0.553 -0.325 1.323
C -0.633 -1.833 1.542
H 1.036 -0.266 -1.997
H -0.538 -0.601 -0.886
H 1.596 2.220 -1.795
H -0.100 2.178 -2.293
H 0.187 0.113 1.998
H -1.513 0.118 1.626
H -1.376 -2.280 0.877
H -0.911 -2.081 2.569
H 0.326 -2.305 1.322

Changing bonds at start, saddle and product (Å; atoms numbered as listed): C1-H8 1.09, 1.36, 2.29; O5-H8 2.40, 1.31, 0.96